Calculated reaction energies (electronic energies, gas phase; reactants and products apart; closed-shell steps only; machine-learned potential)

CNCCC[O:1][CH2:2][OH:3]>>CNCCC[OH:1].[CH2:2]=[O:3]
broken O1-C2, O3-H4; formed O1-H4
energy change 20.7 ± 0.6 kcal/mol

CNC[CH2:1][CH2:2][O:3]CO>>CNC[CH:1]=[CH2:2].OC[OH:3]
broken C1-H4, C2-O3; formed O3-H4
energy change 18.0 ± 0.6 kcal/mol

OCOCC[CH2:3][NH:2][CH3:1]>>OCOCC[CH3:3].[CH2:1]=[NH:2]
broken C1-H4, N2-C3; formed C3-H4
energy change 18.7 ± 0.6 kcal/mol

CNCC[CH2:1][O:2][CH2:3]O>>CNCC[CH3:1].O[CH:3]=[O:2]
broken C1-O2, C3-H4; formed C1-H4
energy change -8.8 ± 0.6 kcal/mol

---

CC1CNS/C1=[N:1]\[CH2:2][OH:3]>>CC1CNSC1=[NH:1].[CH2:2]=[O:3]
broken N1-C2, O3-H4; formed N1-H4
energy change 18.4 ± 0.6 kcal/mol

CC1/C(=N/CO)[S:3][NH:2][CH2:1]1>>CC(/C(=N/CO)[SH:3])[CH:1]=[NH:2]
broken C1-H4, N2-S3; formed S3-H4
energy change 6.9 ± 0.6 kcal/mol

CC1CNS/C1=[N:1]\C[OH:2]>>CC1CNS/C1=[NH+:1]\C[O-:2]
broken O2-H3; formed N1-H3
energy change 26.4 ± 0.7 kcal/mol

CC1/C(=[N:4]/CO)[S:3][NH:2][CH2:1]1>>CC(C(=[S:3])[NH:4]CO)[CH:1]=[NH:2]
broken C1-H5, N2-S3; formed N4-H5
energy change -10.8 ± 0.6 kcal/mol

C[CH:1]1CNS/C1=[N:2]\CO>>C[C:1]1=C([NH:2]CO)SNC1
broken C1-H3; formed N2-H3
energy change 7.9 ± 0.6 kcal/mol

---

CC(N)C1=[C:1]([OH:2])[CH2:3]1>>CC(N)C(=[C:1]=[O:2])[CH3:3]
broken C1-C3, O2-H4; formed C3-H4
energy change -40.3 ± 0.5 kcal/mol

N[CH:2](C1=C([OH:3])C1)[CH3:1]>>N/[CH:2]=C1/CC1=[O:3].[CH4:1]
broken C1-C2, O3-H4; formed C1-H4
energy change 0.2 ± 0.5 kcal/mol

CC(N)[C:1]1=[C:2]([OH:3])[CH2:4]1>>CC(N)[C:1](=[C:2]=[CH2:4])[OH:3]
broken C1-C4, C2-O3; formed C1-O3
energy change -20.9 ± 0.5 kcal/mol

C[CH:1](C1=C(O)[CH2:3]1)[NH2:2]>>C/[CH:1]=C1C(O)=[CH:3]\1.[NH3:2]
broken C1-N2, C3-H4; formed N2-H4
energy change 18.0 ± 0.5 kcal/mol

OC1=C([CH:2]([CH3:1])[NH2:3])C1>>OC1=C([CH:2]=[CH2:1])C1.[NH3:3]
broken C1-H4, C2-N3; formed N3-H4
energy change 12.6 ± 0.5 kcal/mol

---

CCC(S)[CH:3]=[O:4].ClC1=C[CH2:1]N=[N:2]1>>CC[C@H](S)[C@@H:3]([n:2]1n[cH:1]cc1Cl)[OH:4]
broken C1-H5; formed N2-C3, H5-O4
energy change -42.5 ± 0.8 kcal/mol

CCC(C=O)[SH:3].ClC1=[CH:1]C[N:2]=N1>>CCC(C=O)[S:3][N:2]1C[CH2:1]C(Cl)=N1
broken S3-H4; formed C1-H4, N2-S3
energy change -14.9 ± 0.8 kcal/mol

CCC(S)[CH:3]=O.ClC1=[CH:1]C[N:2]=N1>>CCC(S)[C:3](=O)[N:2]1C[CH2:1]C(Cl)=N1
broken C3-H4; formed C1-H4, N2-C3
energy change -42.2 ± 0.8 kcal/mol

---

C[CH:1]1[O:2]C=C(Br)S[N:3](CN)[O:4]1>>C[CH:1]=[O:4].NC/[N:3]=[S+]/C(Br)=C\[O-:2]
broken C1-O2, N3-O4
energy change -1.0 ± 0.8 kcal/mol

CC1O[CH:1]=C(Br)[S:2][N:3]([CH2:4]N)O1>>CC(O[CH2:1]C(Br)=[S:2])O/[N:3]=[CH:4]/N
broken S2-N3, C4-H5; formed C1-H5
energy change -12.7 ± 0.8 kcal/mol

NCN1SC(Br)=CO[CH:2]([CH3:1])[O:3]1>>NCN(S/C(Br)=C\O[CH:2]=[CH2:1])[OH:3]
broken C1-H4, C2-O3; formed O3-H4
energy change 17.8 ± 0.8 kcal/mol

---

C=CC/[C:1](=C/[CH2:2][CH2:3][OH:4])CC>>C=CC[CH:1](C=[CH2:2])CC.[CH2:3]=[O:4]
broken C2-C3, O4-H5; formed C1-H5
energy change 22.9 ± 0.4 kcal/mol

C=CC/C(=C/[CH2:1][CH2:2][OH:3])CC>>C=CC/C(=C/[CH3:1])CC.[CH2:2]=[O:3]
broken C1-C2, O3-H4; formed C1-H4
energy change 20.3 ± 0.4 kcal/mol